Calculated reactions, lowest barriers found (electronic energies, gas phase; reactants and products apart; closed-shell steps only)

C1CN1.OO
- O.[O-][NH+]1CC1: Ea = 38.7 ± 0.4 kcal/mol   ΔE = -12.7 ± 0.3 kcal/mol
CC(=O)NC1CN1.P
- CC(=O)P.NC1CN1: Ea = 59.1 ± 0.6 kcal/mol   ΔE = 14.2 ± 0.6 kcal/mol
- C[C@H](N[C@@H]1CN1)OP: Ea = 63.3 ± 0.6 kcal/mol   ΔE = -0.4 ± 0.6 kcal/mol
- CC=O.PNC1CN1: Ea = 68.8 ± 0.6 kcal/mol   ΔE = 14.4 ± 0.6 kcal/mol
NC(=O)C1CN1.[SiH4]
- N[C@H](O[SiH3])[C@H]1CN1: Ea = 37.0 ± 0.5 kcal/mol   ΔE = -22.6 ± 0.5 kcal/mol
- O=C(N[SiH3])C1CN1.[H][H]: Ea = 44.7 ± 0.5 kcal/mol   ΔE = -8.5 ± 0.5 kcal/mol
- NC(=O)C1CN1[SiH3].[H][H]: Ea = 45.8 ± 0.5 kcal/mol   ΔE = -5.7 ± 0.5 kcal/mol
CC(=C=N)N(C)O
- CC(=C=[NH2+])N(C)[O-]: Ea = 22.8 ± 0.5 kcal/mol   ΔE = 13.1 ± 0.5 kcal/mol
- C/N=C(/C)C(=N)O: Ea = 39.8 ± 0.5 kcal/mol   ΔE = -59.4 ± 0.5 kcal/mol
- C/N=C(\C)C#N.O: Ea = 40.2 ± 0.5 kcal/mol   ΔE = -48.9 ± 0.5 kcal/mol
CN(C)C(S)(C=O)CCN
- C[NH+](C)C([S-])(C=O)CCN: Ea = 27.5 ± 0.7 kcal/mol   ΔE = 7.4 ± 0.7 kcal/mol
- CN(C)[C@]1(S)CCN[C@@H]1O: Ea = 28.1 ± 0.7 kcal/mol   ΔE = -9.9 ± 0.7 kcal/mol
C=CCC1CN1.CN
- CN[C@H](C)C[C@@H]1CN1: Ea = 51.9 ± 0.6 kcal/mol   ΔE = -19.4 ± 0.6 kcal/mol
- CNCCCC1CN1: Ea = 54.1 ± 0.6 kcal/mol   ΔE = -18.2 ± 0.6 kcal/mol
- NCCCCC1CN1: Ea = 89.5 ± 0.6 kcal/mol   ΔE = -24.0 ± 0.6 kcal/mol